Calculated relative energies of isomers, kcal/mol (gas phase, electronic energies; best shapes found; ±0.6 kcal/mol)

isomer,energy
CN1[C@H](C#N)[C@@]1(C)F,0.0
C/C(F)=[N+](/C)[CH-]C#N,17.2
C[N+]1=C(F)CC(=N)[CH-]1,19.5
C=C(F)N(C)C=C=N,21.7
C=C(F)N(C)C1C=N1,32.9